Calculated reactions, lowest barriers found (gas phase, electronic energies; products apart)

reaction, barrier, reaction energy (kJ/mol)
CC#CC1=C(N)CO1 -> C=C(N)C(=O)C#CC | 116 ± 2 | -132 ± 2
CC#CC1=C(N)CO1 -> CC=C=C1OCC1=N | 188 ± 2 | -22 ± 2
CC#CC1=C(N)CO1 -> C=C=C=C=C(N)CO | 313 ± 2 | 14 ± 3
CC#CC1=C(N)CO1 -> CC#CC(=C=N)OC | 407 ± 2 | 31 ± 2
COC1=C(C(C)C)OC1 -> C=C(OC)C(=O)C(C)C | 131 ± 2 | -136 ± 2
COC1=C(C(C)C)OC1 -> COC(=C=C(C)C)CO | 315 ± 2 | -22 ± 2
C=CO[C@@H](CCl)[C@@H](C)CC -> CC=O.CCC(C)/C=C\Cl | 211 ± 3 | 23 ± 3